Isomers by computed energy, kcal/mol (gas phase, no zero-point energy; best shapes found; from a machine-learned potential, ±0.6 kcal/mol)

O=C1CC2CP1C(=O)N2  0.0
C=C1OC2CP1C(=O)N2  11.6
O=C=NC1CP=C(O)C1  11.7
CC(=O)P1CC=NC1=O  12.7
C=CN1CC(O)=PC1=O  21.7
O=C1CN2CCP1C2=O  25.2
C=C(O)P1CC=NC1=O  25.4
C=C/N=C1/OP1C(=C)O  57.2

C=C(N)C(C)(Cl)CC  0.0
CC[C@]1(C)C[C@]1(N)Cl  9.4
CC[C@]1(C)[CH-][C@]1([NH3+])Cl  82.1

CC#CC1=C(C)C(=S)C1  0.0
C=C(C#CC)C(C)=C=S  4.7
C=C=C=C(C)C(C)=C=S  12.4
C=C=C=C(C)SC#CC  29.9

BOC(C)OC(F)(F)F  0.0
BOCCOC(F)(F)F  7.1
[BH3-][O+]1CC1OC(F)(F)F  68.9

CC(=N)[C@H]1C[C@@H](C)C[C@H]1C  0.0
C/C=C(\CC(C)C)C(C)=N  10.8
CCC1(C(C)=N)CC1(C)C  18.5

CN1CCC(C)(S)S1  0.0
C/N=C/CC(C)(S)S  0.9
CN/C=C/C(C)(S)S  4.7